Calculated reactions, lowest barriers found (electronic energies, gas phase; reactants and products apart; closed-shell steps only; machine-learned potential, ±1 kcal/mol)

Start: BC.O=S(=O)(Cl)Cc1ccc(C(F)(F)F)cc1
→ CBOS(=O)Cc1ccc(C(F)(F)F)cc1.Cl: barrier 22.1 kcal/mol, ΔE = -42.3 kcal/mol

* * *

Start: BC.O=S(=O)(Cl)COc1ccccc1
→ CBO[SH](=O)(Cl)COc1ccccc1: barrier 9.5 kcal/mol, ΔE = -4.5 kcal/mol
→ C[BH-](Cl)[O+]=S1(=O)COC2=CC=CCC21: barrier 44.1 kcal/mol, ΔE = -28.9 kcal/mol

* * *

Start: BC.COc1ccc(CS(=O)(=O)Cl)cc1
→ COc1ccc(CS2(=[OH+])(Cl)O[BH-]2C)cc1: barrier 61.4 kcal/mol, ΔE = 20.3 kcal/mol